Isomers by computed energy, kJ/mol (electronic energies, gas phase; best shapes found; machine-learned potential)

isomer,energy
O=C(OCBr)OCc1ccco1,0
C=C1OC=CC1OC(=O)OCBr,65 ± 4
O=C/C=C\C=C/OC(=O)OCBr,69 ± 4
C=C=CC(=O)COC(=O)OCBr,121 ± 4
O=CC=C=CCOC(=O)OCBr,138 ± 4

isomer,energy
CNC(=N)C=O,0
C/N=C(/N)C=O,24 ± 2
C=N/C(N)=C\O,66 ± 2
CN1C(=N)C1O,156 ± 2